Calculated barriers (gas phase, electronic energies; relative to separate molecules; from a machine-learned potential)

product, barrier (kcal/mol)

C/C=N/C(C#CF)=N/CO
C/C=N/C(=C=CF)/N=C/O	29 ± 1  ([1,5] hydrogen shift)
C=NC(=C=C(O)F)/N=C/C	37 ± 1  ([1,5] shift of a group)
CC1N=C(/N=C/O)C=C1F	38 ± 1
C=CN1C(=C/F)/C1=N\CO	56 ± 1
C/C=N/C1=C=C(F)OCN1	60 ± 1

---

C/N=C/[C@@H]1CC[C@H]1C
C=CCC/C=C/NC	54 ± 1

---

N/C(S)=C1\CO1.OC1C=C(Br)C1
NC(=S)[C@@]1([C@]2(Br)C[C@H](O)C2)CO1	13 ± 1  (addition)
NC(=S)[C@@]1([C@H]2[C@@H](O)C[C@@H]2Br)CO1	16 ± 1  (addition)

---

O=C(C=S)CC(O)CO
C=C(O)C=S.O=CCO	40 ± 1
O[C@@H]1CO[C@](O)(C=S)C1	42 ± 1
OC[C@@H]1C[C@@](O)(C=S)O1	56 ± 1
C=C(O)CO.O=C=CS	57 ± 1
O=C1CSOC(CO)C1	60 ± 1
O=C1CSOCC(O)C1	62 ± 1
OCC(O)CC(O)=C=S	72 ± 2  ([1,3] hydrogen shift)
CC(=O)C=S.O=CCO	90 ± 1
C=O.O=C(C=S)CCO	100 ± 1  (loss of formaldehyde)